Calculated relative energies of isomers, kcal/mol (gas phase, electronic energies; best shapes found; machine-learned potential)

isomer,energy
[O-]/C(=C\O)C(O)C(F)(F)F,0.0
O=C(CO)C([O-])C(F)(F)F,1.1 ± 0.7
[O-]/C(CO)=C(/O)C(F)(F)F,3.7 ± 0.7
[O-]/C(=C(/O)CO)C(F)(F)F,7.8 ± 0.7
O=[C-]C(OCO)C(F)(F)F,37.7 ± 0.7

---

isomer,energy
NC(Br)C(=S)C1CCC1,0.0
N/C=C(/Br)SC1CCC1,5.5 ± 0.6
N=CC(Br)SC1CCC1,7.7 ± 0.6

---

isomer,energy
BO[Si](C)(O/C=N/C)N(C)C,0.0
BO/C(=N\C)O[SiH](C)N(C)C,37.9 ± 0.8
[BH3-]O/C(N=C)=[O+]/[SiH](C)N(C)C,74.3 ± 0.8

---

isomer,energy
C#CC(O)C(=C)[O-],0.0
C#C/C(O)=C(/C)[O-],2.4 ± 0.4
C#CC([O-])C(C)=O,7.0 ± 0.4
[C-]#CC(O)C(C)=O,10.9 ± 0.4
C#CC(=O)C(C)[O-],11.0 ± 0.4
CC(=O)C1[C-]=CO1,29.5 ± 0.4